[4+2] cycloaddition, calculated (gas phase, no zero-point energy; relative to separate molecules; closed-shell steps only; ±0.8 kcal/mol)

(barrier, reaction energy; kcal/mol)
C=CN=C=O.CC(=S)/N=C\Br | CC1=N[C@H](Br)C[C@@H](N=C=O)S1 | 17.4 | -39.8
C=CSCBr.CC1=[N+](S[O-])COC1=O | C[C@]12C[C@H](SCBr)OSN1COC2=O | 17.7 | -39.2
C#CC/N=N\C.O/C=C\C1=CC1 | C#CCN1[C@H]2CC2=C[C@H](O)N1C | 18.3 | -28.2
C1=CN=CC1.CCC#CC#N | CCC1=C(C#N)[C@H]2C[C@@H]1C=N2 | 19.0 | -38.9
C=CN=C=O.CC(=S)/N=C\Br | CC1(/N=C\Br)SCC=NC1=O | 23.8 | -15.8
N=C/C(Br)=C/S.NC1=NOS1 | N[C@]12NC=C(Br)[C@@H](S)N1OS2 | 25.3 | -13.0
C=C/C=C\F.N/C(O)=C\NO | N[C@]1(O)[C@H](NO)CC=C[C@H]1F | 30.0 | -41.2
C#CC1=CCC1.CC(O)C#N | C[C@H](O)C1=N[C@@H]2CCC2=C=C1 | 31.9 | -7.8
N=C/C(Br)=C/S.NC1=NOS1 | N[C@]12SON1NC=C(Br)[C@@H]2S | 34.1 | -3.5
C=C/C=C\F.N/C(O)=C\NO | N[C@]1(O)CC=C[C@@H](F)[C@@H]1NO | 34.6 | -44.7
C#CC1=C(C)OO1.O=CON1CN1 | C[C@]12OOC1=C=CO[C@@H]2ON1CN1 | 42.8 | 11.5
C=CN=C=O.CC(=S)/N=C\Br | C=CN1SC(C)=NC(Br)C1=O | 43.4 | -16.8